Loss of acetaldehyde, calculated (electronic energies, gas phase; closed-shell steps only; ±0.6 kcal/mol)

barrier in kcal/mol
- C=COC(C)C#CCO → C=CC#CCO.CC=O: 46.9
- C=C(C)C(=C=C=O)OCC → C=C(C)C#CC=O.CC=O: 57.3
- CC1OC=NO1 → CC=O.N=C=O: 42.5
- CC(O)/C(=C\O)CP → CC=O.O/C=C/CP: 89.1
- CCOCN=C=O → C=NC=O.CC=O: 56.8
- CC(F)OCCCBr → CC=O.FCCCBr: 82.6
- CCOC/C(CC)=N/O → C=C(CC)NO.CC=O: 59.5
- C[C@H](O)O[C@@](C)(F)/N=C/O → CC(O)(F)/N=C/O.CC=O: 48.4
- C=COC(C)(C)/C=N/C → C=C(C)/C=N/C.CC=O: 43.7
- CS[C@](C)(C=O)N(C)[C@@H](C)O → CC=O.CNC(C)(C=O)SC: 42.2
- CC1ONCC1=C=N → CC=O.N=C=C=CN: 72.5
- CC(CCCl)OC(=O)OC=O → CC=O.O=COC(=O)CCCl: 98.2